Isomers, calculated energies in eV (gas phase, electronic energies; best shapes found; ±0.03 eV)

| isomer | energy |
|---|---|
| N#C/C=C(/O)C1CNC(=N)C1 | 0.00 |
| N#C/C=C(/O)C(CN)CC#N | 0.31 |
| CC(CNC#N)/C(O)=C\C#N | 0.58 |